Calculated reaction energies (gas phase, no zero-point energy; products apart, ions in contact; closed-shell steps only; ±0.8 kcal/mol)

C/C(=[NH+]/C1=CCC1)[O:1][CH2:2][O:3][CH3:4] → C/C(=[NH+]/C1=CCC1)[O:1][CH3:4].[CH2:2]=[O:3] (loss of formaldehyde): broken O1–C2, O3–C4; formed O1–C4; ΔE = 6.7 kcal/mol

CC(C)[C:1]1([F:2])N(C)OCC[NH:3]1 → CC(C)[C:1]1=[N:3]CCON1C.[FH:2] (loss of hydrogen fluoride): broken C1–F2, N3–H4; formed F2–H4; ΔE = 11.4 kcal/mol

CN1OCC[NH:3][C:2]1(F)[CH:1](C)C → CN(OCC[NH2:3])[C:2](F)=[C:1](C)C (rearrangement): broken C1–H4, C2–N3; formed N3–H4; ΔE = 21.5 kcal/mol

CCC(=S)[BH-](S)[N+:2]12N[C:3]1(O)[CH:1]2C → CCC(=S)[BH-](S)/[N:2]=[NH+]\[C:3](O)=[CH:1]\C (rearrangement): broken C1–N2, N2–C3; ΔE = -12.4 kcal/mol

CCC(=S)[BH-](S)[N+:2]12[CH:1](C)[C:4]1(O)[NH:3]2 → CCC(=S)[BH-](S)[N+:2](=[NH:3])/[C:4](O)=[CH:1]/C (rearrangement): broken C1–N2, N3–C4; ΔE = -23.3 kcal/mol